Computed barriers and reaction energies (gas phase, no zero-point energy; reactants and products apart; closed-shell steps only; machine-learned potential)

reactant: CP(C=[CH2:1])[NH2:2]
product: CP(=C[CH3:1])=[NH:2]
bonds: broken N2-H3; formed C1-H3
barrier: 257 ± 2 kJ/mol
reaction energy: +76 ± 2 kJ/mol

reactant: C=[CH:1][P:2](C)[NH2:3]
product: C=[C:1]=[P:2]C.[NH3:3]
bonds: broken C1-H4, P2-N3; formed N3-H4
barrier: 267 ± 1 kJ/mol
reaction energy: +155 ± 1 kJ/mol

reactant: NP(C=[CH2:1])[CH3:2]
product: NP(=C[CH3:1])=[CH2:2]
bonds: broken C2-H3; formed C1-H3
barrier: 281 ± 2 kJ/mol
reaction energy: +141 ± 2 kJ/mol

reactant: CP([CH:2]=[CH2:1])[NH2:3]
product: CP1[CH:2]([CH3:1])[NH:3]1
bonds: broken N3-H4; formed C1-H4, C2-N3
barrier: 311 ± 2 kJ/mol
reaction energy: +36 ± 1 kJ/mol

reactant: C=[CH:1][P:2](C)[NH2:3]
product: C=[CH2:1].C[P:2]=[NH:3]
bonds: broken C1-P2, N3-H4; formed C1-H4
barrier: 332 ± 1 kJ/mol
reaction energy: +135 ± 1 kJ/mol

reactant: N[P:3]([CH:2]=[CH2:1])[CH3:4]
product: N[P:3]1[CH2:1][CH:2]1[CH3:4]
bonds: broken P3-C4; formed C1-P3, C2-C4
barrier: 396 ± 10 kJ/mol
reaction energy: +12 ± 1 kJ/mol

reactant: CC(/N=[CH:2]\C[OH:3])=[O:1]
product: C/C(=N/[CH:2]1C[O:3]1)[OH:1]
bonds: broken O3-H4; formed O1-H4, C2-O3
barrier: 107 ± 2 kJ/mol
reaction energy: +55 ± 2 kJ/mol

reactant: CC(/N=C\[CH2:2]O)=[O:1]
product: C/C(=N/C=[CH:2]\O)[OH:1]
bonds: broken C2-H3; formed O1-H3
barrier: 149 ± 2 kJ/mol
reaction energy: -2 ± 2 kJ/mol

reactant: C=C(O)C/[C:1](=C/[NH2:2])C[C:3](N)=[S:4]
product: C=C(O)C[C@:1]1(C=[NH:2])C[C@@:3]1(N)[SH:4]
bonds: broken N2-H5; formed C1-C3, S4-H5
barrier: 182 ± 3 kJ/mol
reaction energy: +125 ± 3 kJ/mol

reactant: N/C=C(\CC(N)=S)CC(=[CH2:1])[OH:2]
product: N/C=C(\CC(N)=S)CC([CH3:1])=[O:2]
bonds: broken O2-H3; formed C1-H3
barrier: 237 ± 3 kJ/mol
reaction energy: -54 ± 3 kJ/mol

reactant: N/C=C(/CC(=[CH2:1])[OH:2])C[C:3](N)=[S:4]
product: N/C=C1/CC(=[O:2])[CH2:1][S:4][CH:3](N)C1
bonds: broken O2-H5; formed C1-S4, C3-H5
barrier: 242 ± 3 kJ/mol
reaction energy: -14 ± 3 kJ/mol

reactant: C=C(O)C/C(=[CH:1]/N)[CH2:2][C:3](=S)[NH2:4]
product: C=C(O)CC([CH2:1]N)=[CH2:2].S=[C:3]=[NH:4]
bonds: broken C2-C3, N4-H5; formed C1-H5
barrier: 261 ± 3 kJ/mol
reaction energy: +117 ± 3 kJ/mol

reactant: C=[C:1]([OH:2])[CH2:3]/C(=C/N)CC(N)=S
product: C=[C:1]=[O:2].N/C=C(\CC(N)=S)[CH3:3]
bonds: broken C1-C3, O2-H4; formed C3-H4
barrier: 364 ± 3 kJ/mol
reaction energy: +80 ± 3 kJ/mol

reactant: C1SC(=[NH:3])C1=[O:4].CSC(S)[CH:2]=[CH2:1]
product: CS[C@@H](S)[C@H:2]1[CH2:1][NH:3]C2=C(CS2)[O:4]1
bonds: formed C1-N3, C2-O4
barrier: 161 ± 9 kJ/mol
reaction energy: -23 ± 4 kJ/mol

reactant: CSC(S)[CH:2]=[CH2:1].O=C1CSC1=[NH:3]
product: CSC(S)[CH2:2][CH2:1]/[N:3]=C1/SCC1=O
bonds: broken N3-H4; formed C1-N3, C2-H4
barrier: 252 ± 4 kJ/mol
reaction energy: -88 ± 4 kJ/mol

reactant: CSC(S)[CH:2]=[CH2:1].N=C1S[CH2:3][C:4]1=O
product: CS[C@@H](S)[C@H:2]1[CH2:1][C:4](=O)C(=N)S[CH2:3]1
bonds: broken C3-C4; formed C1-C4, C2-C3
barrier: 267 ± 4 kJ/mol
reaction energy: -157 ± 4 kJ/mol

reactant: CC1([CH2:2]N)C[SH+:3][BH2-:1]1
product: CC(C[SH:3])([BH3-:1])[CH:2]=[NH2+]
bonds: broken B1-S3, C2-H4; formed B1-H4
barrier: 85 ± 2 kJ/mol
reaction energy: +56 ± 2 kJ/mol

reactant: C=[C:1]=C1CCOC(=S)C1=[O:2]
product: C=[C:1]1C2=C(C(=S)OCC2)[O:2]1
bonds: formed C1-O2
barrier: 170 ± 3 kJ/mol
reaction energy: +58 ± 3 kJ/mol

reactant: S=C1OCCC(=C=[CH2:1])C1=[O:2]
product: S=C1OCCC(C#[CH:1])=C1[OH:2]
bonds: broken C1-H3; formed O2-H3
barrier: 170 ± 3 kJ/mol
reaction energy: -22 ± 3 kJ/mol

reactant: C=C=C1C(=O)C(=[S:4])[O:3][CH2:2][CH2:1]1
product: C=C=C(C(=O)C(=[O:3])[SH:4])[CH:1]=[CH2:2]
bonds: broken C1-H5, C2-O3; formed S4-H5
barrier: 241 ± 3 kJ/mol
reaction energy: -1 ± 3 kJ/mol

reactant: C=C=C1C[CH2:1][O:2][C:3](=S)C1=O
product: C=C=C(C[CH:1]=[O:2])C(=O)[CH:3]=S
bonds: broken C1-H4, O2-C3; formed C3-H4
barrier: 294 ± 3 kJ/mol
reaction energy: +38 ± 3 kJ/mol